Loss of carbon monoxide: 12 computed examples (gas phase, no zero-point energy; products apart; closed-shell steps only; from a machine-learned potential, ±0.02 eV)

reaction energy in eV
- C=C[SiH2]C(C)=O → C=C[SiH2]C.[C-]#[O+]: -0.24
- C=C(N)PC=O → CC(N)=P.[C-]#[O+]: -0.33
- CC1(C)OCPSC1=O → CC1(C)OCPS1.[C-]#[O+]: 0.14
- CC(C)(C)C(=O)F → CC(C)(C)F.[C-]#[O+]: 0.61
- CN1C(=O)C(C)(C)C1=O → C/N=C1\OC1(C)C.[C-]#[O+]: 2.19
- O=C(Cl)C(=O)C1=NC1 → N#CCC(=O)Cl.[C-]#[O+]: -2.05
- CC(=O)[Si]1(N)C=CS1 → C[Si]1(N)C=CS1.[C-]#[O+]: -0.14
- O=C(Cl)C(=O)C1=NC1 → O=C(Cl)C1=NC1.[C-]#[O+]: -0.14
- C=C(CC=O)/N=C/CO → C=C(C)/N=C/CO.[C-]#[O+]: 0.09
- C=Cc1cccc(/C=C/C=O)c1 → C=Cc1cccc(C=C)c1.[C-]#[O+]: 0.22
- CS[C@@]1(OC=O)[C@H]2CN21 → CS[C@@]1(O)[C@H]2CN21.[C-]#[O+]: 0.30
- C/C=C/OC(=O)[SiH3] → C/C=C/O[SiH3].[C-]#[O+]: -0.65